Lowest calculated barriers found (gas phase, no zero-point energy; products apart; closed-shell steps only; ±0.7 kcal/mol)

**C=CC(C/C=N/N)CCC**
  C/C=C/C/C=N/N.C=CC   ΔE 22 kcal/mol, Ea = 60 kcal/mol
  C=CC(CC#N)CCC.N   ΔE -20 kcal/mol, Ea = 62 kcal/mol
  C=CC(CCC)CCN=N   ΔE 6 kcal/mol, Ea = 71 kcal/mol